Lowest calculated barriers found (electronic energies, gas phase; reactants and products apart; closed-shell steps only)

**C=CCCOC.CC(S)(Cl)C=N**
1. COCC[C@H](C)S[C@@](C)(Cl)C=N; barrier 1.93 ± 0.04 eV   ΔE = -1.03 ± 0.04 eV  (addition)
2. COCC[C@H](C)S[C@](C)(Cl)C=N; barrier 2.05 ± 0.04 eV   ΔE = -1.04 ± 0.04 eV  (addition)
3. COCCCCCC(S)(Cl)C=N; barrier 4.05 ± 0.04 eV   ΔE = -0.93 ± 0.04 eV  (addition)


**ON1C=C(P)C(P)C1**
1. O.PC1=C(P)CN=C1; barrier 1.91 ± 0.09 eV   ΔE = -1.26 ± 0.02 eV  (loss of water)
2. ON1C[C@H](P)[C@@H]2P[C@@H]21; barrier 2.24 ± 0.03 eV   ΔE = 0.07 ± 0.02 eV
3. ON1C[C@H]2P[C@@]2(P)C1; barrier 2.89 ± 0.09 eV   ΔE = -0.01 ± 0.02 eV
4. P[C@H]1[C@H](P)CN2O[C@H]12; barrier 3.04 ± 0.03 eV   ΔE = 0.46 ± 0.02 eV
5. O/N=C\[C@]1(P)C[C@@H]1P; barrier 3.43 ± 0.09 eV   ΔE = 0.40 ± 0.02 eV  ([1,3] shift of a group)
6. OC/N=C\C(P)=C/P; barrier 3.44 ± 0.09 eV   ΔE = -0.62 ± 0.02 eV
7. CC(P)/C(P)=C\N=O; barrier 4.75 ± 0.03 eV   ΔE = 0.73 ± 0.02 eV